Easiest reactions found, calculated (gas phase, electronic energies; relative to separate molecules; products apart, ions in contact; closed-shell steps only)

Start: C=C(CO)C(N)/C=C(\N)O
  C=C(CO)C(N)/C=C(\[NH3+])[O-]   barrier 41.3 ± 0.7 kcal/mol, ΔE = 15.2 ± 0.7 kcal/mol
  C=C(CO)C(N)C=C=O.N   barrier 41.7 ± 0.7 kcal/mol, ΔE = 16.1 ± 0.7 kcal/mol
  C=C(CO)C(N)C=C=N.O   barrier 63.4 ± 0.7 kcal/mol, ΔE = 24.4 ± 0.7 kcal/mol


Start: C=CC(=C)CSCC
  C=CC(=C)C.CC=S   barrier 41.2 ± 0.6 kcal/mol, ΔE = 19.7 ± 0.6 kcal/mol
  C/C=C1/CSC(C)C1   barrier 60.7 ± 0.6 kcal/mol, ΔE = -18.0 ± 0.6 kcal/mol


Start: C/N=C(\S)C(C)=S
  C/N=C1\SC1(C)S   barrier 29.6 ± 0.5 kcal/mol, ΔE = 10.7 ± 0.5 kcal/mol
  CN1C(=S)C1(C)S   barrier 32.8 ± 0.5 kcal/mol, ΔE = 20.5 ± 0.5 kcal/mol
  C=NC(=S)C(C)=S.[H][H]   barrier 58.2 ± 0.5 kcal/mol, ΔE = 38.1 ± 0.5 kcal/mol
  CNC(=S)C(C)=S   barrier 66.8 ± 0.5 kcal/mol, ΔE = -11.3 ± 0.5 kcal/mol
  C=N/C(S)=C(\C)S   barrier 67.5 ± 0.5 kcal/mol, ΔE = 7.4 ± 0.5 kcal/mol


Start: CC12O[B-]13C(=O)[O+]=C32
  CC12O[B-]1(C#[O+])C2=O   barrier 8.4 ± 0.6 kcal/mol, ΔE = -35.4 ± 0.6 kcal/mol
  CC#COC(=O)B=O   barrier 9.8 ± 0.6 kcal/mol, ΔE = -61.0 ± 0.6 kcal/mol


Start: CN[C@H]1[C@H]2C[C@H]21
  C/N=C/C1CC1   barrier 37.5 ± 0.4 kcal/mol, ΔE = -26.7 ± 0.4 kcal/mol
  C=C/C=C/NC   barrier 41.5 ± 0.4 kcal/mol, ΔE = -32.8 ± 0.4 kcal/mol
  CNC=C1CC1   barrier 67.6 ± 0.5 kcal/mol, ΔE = -9.8 ± 0.4 kcal/mol


Start: C1=COPO1.O=C1NN=C1F
  FC1=NNC1OP1OC=CO1   barrier 25.3 ± 0.8 kcal/mol, ΔE = -36.3 ± 0.8 kcal/mol
  O=C1NN(P2OC=CO2)C1F   barrier 26.0 ± 0.8 kcal/mol, ΔE = -43.0 ± 0.8 kcal/mol
  O=C1C(F)=NN[C@H]2OPO[C@@H]12   barrier 31.6 ± 0.8 kcal/mol, ΔE = -48.0 ± 0.8 kcal/mol
  O=C1NN=C(F)[PH]12OC=CO2   barrier 35.8 ± 0.8 kcal/mol, ΔE = -29.7 ± 0.8 kcal/mol
  FC1=NN=C1OC1COPO1   barrier 40.3 ± 0.8 kcal/mol, ΔE = 5.2 ± 0.8 kcal/mol
  O=CN/N=C(/F)P1OC=CO1   barrier 45.5 ± 2.2 kcal/mol, ΔE = -43.3 ± 0.8 kcal/mol


Start: CC1C(N)=C1N.N=CCC1CO1
  C[C@H]1C(=N)[C@]1(N)[C@H](N)C[C@H]1CO1   barrier 25.5 ± 0.8 kcal/mol, ΔE = -35.9 ± 0.9 kcal/mol
  C[C@H]1C(=N)[C@H]1N.N=CCC1CO1   barrier 49.1 ± 0.9 kcal/mol, ΔE = -9.7 ± 0.9 kcal/mol


Start: C[C@H](F)CCN(N)[C@@H](N)Cl
  CC(F)CCN(N)C=[NH2+].[Cl-]   barrier 3.7 ± 0.7 kcal/mol, ΔE = -4.0 ± 0.7 kcal/mol
  C/C=C/CN(N)C(N)Cl.F   barrier 62.4 ± 0.7 kcal/mol, ΔE = 17.5 ± 0.7 kcal/mol
  C=CCCN(N)C(N)Cl.F   barrier 63.6 ± 0.7 kcal/mol, ΔE = 19.0 ± 0.7 kcal/mol


Start: CC1=COC(=N)C1
  C/C(=C/O)CC#N   barrier 59.2 ± 0.5 kcal/mol, ΔE = 2.8 ± 0.5 kcal/mol
  CC(C=O)C=C=N   barrier 66.8 ± 0.5 kcal/mol, ΔE = 23.4 ± 0.5 kcal/mol
  C/C(C=O)=C/C=N   barrier 71.2 ± 0.5 kcal/mol, ΔE = 11.3 ± 0.5 kcal/mol
  CC1=CO[C@H]2N[C@@H]12   barrier 75.5 ± 2.1 kcal/mol, ΔE = 27.4 ± 0.5 kcal/mol
  CC1=CNC(=O)C1   barrier 102.9 ± 0.5 kcal/mol, ΔE = -17.4 ± 0.5 kcal/mol


Start: CCCC(F)(OCO)C(C)=O
  C=O.CCCC(O)(F)C(C)=O   barrier 52.1 ± 0.8 kcal/mol, ΔE = 13.2 ± 0.8 kcal/mol
  CCC[C@]1(OCO)O[C@]1(C)F   barrier 54.3 ± 0.8 kcal/mol, ΔE = 20.1 ± 0.8 kcal/mol
  CC/C=C(/OCO)C(C)=O.F   barrier 54.7 ± 0.8 kcal/mol, ΔE = 20.1 ± 0.8 kcal/mol
  CC/C=C(\OCO)C(C)=O.F   barrier 61.7 ± 0.8 kcal/mol, ΔE = 17.0 ± 0.8 kcal/mol
  CCC/C(F)=C(/C)O.O=CO   barrier 64.1 ± 0.8 kcal/mol, ΔE = 9.2 ± 0.8 kcal/mol
  CCC[C@]1(F)O[C@@H]1C.O=CO   barrier 72.6 ± 0.8 kcal/mol, ΔE = 14.4 ± 0.8 kcal/mol
  CCCC(F)(CC=O)OCO   barrier 89.7 ± 2.1 kcal/mol, ΔE = 7.4 ± 0.8 kcal/mol


Start: C=C(C)C12CN1C2=C
  C=C=NC(=C)C(=C)C   barrier 28.3 ± 0.6 kcal/mol, ΔE = -27.3 ± 0.6 kcal/mol


Start: O=C1NCN1.O=[S+]O/C=C\[O-]
  O=CCO[S+]=O.[O-]C1=NCN1   barrier 38.0 ± 2.1 kcal/mol, ΔE = 20.1 ± 2.1 kcal/mol